Calculated start, saddle point and product (gas phase, no zero-point energy; from a machine-learned potential, ±0.03 eV)

CCN1CC1C(C)C → C=[N+]([CH-]C(C)C)CC (ring opening)

Start (Å)
C -2.70 1.48 -1.42
C -1.45 1.45 -0.56
N -0.91 0.10 -0.49
C 0.03 -0.22 -1.56
C 0.51 0.02 -0.18
C 0.96 -1.09 0.72
C 0.58 -0.78 2.17
C 2.46 -1.30 0.58
H -2.47 1.13 -2.43
H -3.46 0.83 -1.01
H -3.10 2.49 -1.50
H -0.70 2.15 -0.95
H -1.69 1.77 0.46
H 0.20 0.54 -2.31
H -0.02 -1.24 -1.94
H 1.01 0.98 -0.02
H 0.44 -2.00 0.41
H -0.50 -0.64 2.25
H 0.87 -1.59 2.83
H 1.07 0.13 2.51
H 3.00 -0.40 0.87
H 2.81 -2.11 1.22
H 2.73 -1.54 -0.45

Saddle point (Å), 2.18 eV above the start
C -2.73 1.25 -1.37
C -1.39 1.56 -0.74
N -0.53 0.39 -0.73
C -0.16 -0.34 -1.86
C 0.62 0.29 -0.01
C 0.99 -0.95 0.76
C 0.51 -0.82 2.20
C 2.50 -1.17 0.72
H -2.60 0.87 -2.38
H -3.27 0.51 -0.79
H -3.34 2.15 -1.43
H -0.90 2.37 -1.28
H -1.51 1.87 0.30
H 0.74 -0.06 -2.39
H -0.76 -1.17 -2.20
H 1.15 1.21 0.26
H 0.49 -1.80 0.30
H -0.57 -0.71 2.24
H 0.79 -1.70 2.79
H 0.95 0.06 2.68
H 3.02 -0.30 1.13
H 2.79 -2.04 1.31
H 2.85 -1.32 -0.30

Product (Å), 0.93 eV from the start
C -2.61 1.18 -1.24
C -1.15 1.58 -1.17
N -0.28 0.43 -0.85
C 0.04 -0.36 -1.89
C 0.03 0.26 0.44
C 0.84 -0.91 0.88
C 0.71 -1.10 2.39
C 2.31 -0.76 0.49
H -2.78 0.45 -2.03
H -2.93 0.74 -0.29
H -3.22 2.05 -1.44
H -0.81 1.99 -2.12
H -0.99 2.33 -0.40
H 0.60 -1.26 -1.72
H -0.39 -0.12 -2.84
H -0.29 1.03 1.12
H 0.44 -1.80 0.38
H -0.32 -1.29 2.68
H 1.32 -1.94 2.72
H 1.05 -0.21 2.91
H 2.77 0.03 1.08
H 2.86 -1.68 0.67
H 2.42 -0.50 -0.56

Changing bonds at start, saddle and product (Å; atoms numbered as listed): C4–C5 1.48, 2.10, 2.41